Lowest calculated barriers found (gas phase, electronic energies; products apart; closed-shell steps only)

reactant: CCCN1C/C(=C/N)OCO1
product: CC/C=N/C/C(=C/N)OCO
reaction energy: -96 ± 3 kJ/mol
barrier: 241 ± 3 kJ/mol

reactant: CCCN1C/C(=C/N)OCO1
product: C=C(CN)OCO/N=C/CC
reaction energy: +34 ± 3 kJ/mol
barrier: 249 ± 3 kJ/mol

reactant: CCCN1C/C(=C/N)OCO1
product: CCCN(C=C=CN)OCO
reaction energy: +117 ± 3 kJ/mol
barrier: 390 ± 3 kJ/mol

reactant: CCCN1C/C(=C/N)OCO1
product: CCCN(C/C=C/N)OC=O
reaction energy: -32 ± 3 kJ/mol
barrier: 433 ± 4 kJ/mol


reactant: C=C/C=C(\Cl)SC(C)OC
product: C=CCC(=S)Cl.C=COC
reaction energy: +95 ± 3 kJ/mol
barrier: 188 ± 3 kJ/mol

reactant: C=C/C=C(\Cl)SC(C)OC
product: C=C[C@@H](C(=S)Cl)[C@@H](C)OC
reaction energy: +6 ± 3 kJ/mol
barrier: 196 ± 3 kJ/mol

reactant: C=C/C=C(\Cl)SC(C)OC
product: C=COC.C=C[C@@H]1S[C@H]1Cl
reaction energy: +105 ± 3 kJ/mol
barrier: 294 ± 9 kJ/mol

reactant: C=C/C=C(\Cl)SC(C)OC
product: C=C/C=C/Cl.COC(C)=S
reaction energy: +27 ± 3 kJ/mol
barrier: 312 ± 9 kJ/mol

reactant: C=C/C=C(\Cl)SC(C)OC
product: C=CC[C@@]1(Cl)C[C@@H](OC)S1
reaction energy: -11 ± 3 kJ/mol
barrier: 419 ± 3 kJ/mol